Calculated reactions, lowest barriers found (electronic energies, gas phase; machine-learned potential)

{
  "reactant": "C[C@H]1S[C@@H](O)O[C@@H]1CN",
  "reactions_kcal_mol": [
    {
      "product": "C[C@@H](S)[C@@H](CN)OC=O",
      "barrier": 39.6,
      "reaction_energy": -2.8,
      "error": 0.6
    },
    {
      "product": "CC(/C=C\\N)SC(O)O",
      "barrier": 71.9,
      "reaction_energy": 10.1,
      "error": 0.6
    },
    {
      "product": "C[C@H]1S[C@@H](O)O[C-]1C[NH3+]",
      "barrier": 72.5,
      "reaction_energy": 66.8,
      "error": 0.6,
      "type": "[1,3] hydrogen shift"
    },
    {
      "product": "NC[C@@H]1CCS[C@@H](O)O1",
      "barrier": 97.0,
      "reaction_energy": 4.4,
      "error": 0.6
    }
  ]
}

{
  "reactant": "C=C=C1CSCC1C#N",
  "reactions_kcal_mol": [
    {
      "product": "C1=CCSCC#CCN=1",
      "barrier": 49.9,
      "reaction_energy": 35.2,
      "error": 0.6,
      "type": "[3,3] sigmatropic shift"
    },
    {
      "product": "C=C=C(CS)C(=C)C#N",
      "barrier": 66.4,
      "reaction_energy": 13.4,
      "error": 0.7
    },
    {
      "product": "C=CC(=C)C(C#N)C=S",
      "barrier": 69.5,
      "reaction_energy": 6.2,
      "error": 2.1
    },
    {
      "product": "C=C=C1CSCC12C=N2",
      "barrier": 77.5,
      "reaction_energy": 39.4,
      "error": 2.1
    },
    {
      "product": "CC1=C2CSCC12C#N",
      "barrier": 78.2,
      "reaction_energy": 20.7,
      "error": 2.1
    }
  ]
}